Loss of water, calculated reaction energy and barrier (gas phase, no zero-point energy; products apart; closed-shell steps only; from a machine-learned potential)

(reaction energy, barrier; kcal/mol)
C[C@H](F)C#C[C@@](N)(O)N(C)C>>CC(F)C#CC(=N)N(C)C.O  +1.7 ± 0.8  36.4 ± 0.8
C/C=C(/S)CC(N)O>>C/C=C(S)\C=C\N.O  +11.9 ± 0.6  60.4 ± 0.6
OCCN(O)CBr>>O.OC/C=N/CBr  -20.1 ± 0.5  62.6 ± 0.5
C=C(C)C1=C(CCO)C1>>C=CC1=C(C(=C)C)C1.O  +8.5 ± 0.4  64.9 ± 0.4
C=C(O)C#CN(C)N>>C#CC#CN(C)N.O  +26.2 ± 0.6  81.3 ± 0.6
COCC1(O)CN1>>CO/C=C1\CN1.O  +27.5 ± 0.5  85.3 ± 0.5